Calculated reaction energies (electronic energies, gas phase; reactants and products apart; closed-shell steps only; ±0.8 kcal/mol)

reactant: CN[C@@H]1CC[C@@H](F)[C@@]1(N)ON
product: CN[C@@H]1CC[C@@H](F)C1=N.NO
reaction energy: 21.6 kcal/mol

reactant: CN[C@@H]1CC[C@@H](F)[C@@]1(N)ON
product: CC[C@@H](F)[C@](N)(/C=N/C)ON
reaction energy: 12.9 kcal/mol

reactant: CB1C=C1CF.NCC1CCC1
product: CB=C(CF)CC(N)C1CCC1
reaction energy: -2.4 kcal/mol

reactant: CB1C=C1CF.NCC1CCC1
product: C/B=C/C(CF)NCC1CCC1
reaction energy: -2.0 kcal/mol

reactant: C=CCN=C=C(O)NC
product: C=CC/N=C/C(O)=N/C
reaction energy: -27.5 kcal/mol

reactant: C=CCN=C=C(O)NC
product: C=CCNC#CO.C=N
reaction energy: 36.8 kcal/mol

reactant: C=CCN=C=C(O)NC
product: C/N=C(\O)C1=NCCC1
reaction energy: -59.1 kcal/mol

reactant: C=CCN=C=C(O)NC
product: C=CCN=C=C=NC.O
reaction energy: 21.9 kcal/mol

reactant: C=C(CC)C(=C)B(C)CNN
product: C=C1[B-]2(C)C[NH+](N)CC12CC
reaction energy: 20.3 kcal/mol

reactant: C=C(CC)C(=C)B(C)CNN
product: C=C(CC)C(=C)/[B-](C)=C/[NH2+]N
reaction energy: 22.4 kcal/mol